Computed reactant, transition state and product (electronic energies, gas phase; ±3 kJ/mol)

CN(O)/C(=C\O)SN=C=O → C/N=C(/C=O)SN=C=O.O (loss of water)

Reactant (Å):
C -1.04 -0.82 -1.07
N 0.39 -0.54 -1.03
O 0.71 0.30 -2.14
C 0.83 0.09 0.17
C 1.87 -0.49 0.81
O 2.48 -1.58 0.35
S 0.24 1.63 0.71
N -1.23 1.18 1.46
C -2.04 1.88 2.03
O -2.88 2.45 2.60
H -1.63 0.10 -1.01
H -1.28 -1.46 -0.22
H -1.26 -1.33 -2.00
H 0.25 1.14 -1.97
H 2.28 -0.09 1.72
H 2.02 -1.80 -0.47

Transition state (Å), 98 kJ/mol above it:
C -1.19 -0.46 -1.10
N 0.12 -0.81 -0.58
O 1.21 -0.63 -2.05
C 0.64 -0.03 0.40
C 1.99 -0.30 0.68
O 2.69 -0.95 -0.17
S -0.03 1.43 1.05
N -1.41 0.79 1.84
C -2.32 1.40 2.37
O -3.24 1.86 2.91
H -1.31 0.60 -1.30
H -1.91 -0.75 -0.33
H -1.36 -1.05 -1.99
H 1.25 0.33 -2.19
H 2.49 0.12 1.55
H 2.08 -0.91 -1.16

Product (Å), at -110 kJ/mol:
C -1.22 -0.05 -0.89
N 0.15 -0.24 -0.48
O 1.29 -1.68 -2.76
C 0.69 0.42 0.45
C 2.18 0.25 0.69
O 2.87 -0.49 0.04
S -0.05 1.58 1.58
N -1.48 0.76 1.91
C -2.47 1.16 2.49
O -3.47 1.42 3.02
H -1.58 0.96 -0.69
H -1.86 -0.76 -0.35
H -1.28 -0.27 -1.95
H 2.20 -1.98 -2.76
H 2.59 0.86 1.51
H 1.16 -1.30 -1.88

Changing bonds at start, saddle and product (Å; atoms numbered as listed): N2-O3 1.43, 1.85, 2.93; O6-H16 0.97, 1.17, 2.70; O3-H16 2.99, 1.27, 0.97